Computed reactions, easiest found (electronic energies, gas phase; products apart; from a machine-learned potential)

reaction, barrier, reaction energy (kcal/mol)
CCCOCC1=CNC1>>C=C(C=N)COCCC,30.8 ± 0.6,-21.6 ± 0.6
CCCOCC1=CNC1>>C=C1CNC1.CCC=O,46.7 ± 0.7,+3.6 ± 0.6
C=CN(C=O)OC(=C)N>>NC(=O)CC/C=N/C=O,15.4 ± 0.6,-62.2 ± 0.6
C=CN(C=O)OC(=C)N>>NC(=O)CC/C=N\C=O,24.2 ± 0.6,-61.8 ± 0.6
C=CN(C=O)OC(=C)N>>C=CN(C=O)CC(N)=O,27.1 ± 0.6,-67.6 ± 0.6
C=CN(C=O)OC(=C)N>>C=CN1OC(=C)NC1O,49.8 ± 0.7,+4.9 ± 0.6
CN(C=N)C(C)(N)CCN>>C/N=C/N.CC(=N)CCN,29.1 ± 0.7,+12.0 ± 0.7
CN(C=N)C(C)(N)CCN>>C/N=C\N.CC(=N)CCN,42.2 ± 0.7,+13.6 ± 0.7
CN(C=N)C(C)(N)CCN>>C/N=C/N.C=C(N)CCN,50.0 ± 0.7,+13.6 ± 0.7
CN(C=N)C(C)(N)CCN>>CC(=N)CCN.CNC=N,53.6 ± 0.7,+11.7 ± 0.7
CN(C=N)C(C)(N)CCN>>C#N.CNC(C)(N)CCN,63.9 ± 0.7,+13.7 ± 0.7
CN(C=N)C(C)(N)CCN>>C=CC(C)(N)N(C)C=N.N,73.1 ± 0.7,+16.4 ± 0.7
CN(C=N)C(C)(N)CCN>>C/C(=C/CN)N(C)C=N.N,75.7 ± 0.7,+15.6 ± 0.7
CN(C=N)C(C)(N)CCN>>C.CN(C=N)C(=N)CCN,81.1 ± 2.1,+6.5 ± 0.7
CN(C=N)C(C)(N)CCN>>CC(=N)N(C)C=N.CCN,90.8 ± 0.7,+7.5 ± 0.7